Isomers, calculated energies in kcal/mol (gas phase, electronic energies; best shapes found; machine-learned potential, ±0.7 kcal/mol)

CC(=N)C(C)(Br)CP(C)S  0.0
CP1CS[C@@](C)(N)[C@]1(C)Br  0.6
CC(=N)C(C)(Br)P(C)CS  12.6
C=C(N)C(C)(Br)P(C)CS  16.0

O=C(CCCO)[SiH2]OC=S  0.0
C1COC2(C1)OSCO[SiH2]2  6.6
O=C(/C=C/CO)[SiH2]OCS  14.6
OCC/C=C1\OSCO[SiH2]1  19.8
C1C[C@@H]([C@@H]2OSCO[SiH2]2)O1  32.2

C/C=C(\S)C(C)(O)Br  0.0
C/C=C(\SBr)C(C)O  5.1
C/C=C(\S)C(O)CBr  6.5

CC1=C(N)CC(=N)CC1C  0.0
CC(=N)[C@@H](C)[C@@H](C)CC#N  0.1
C=C(N)[C@@H](C)[C@@H](C)CC#N  3.9
C=C(N)[C@@H](C)[C@@H](C)C=C=N  31.9
C[C@@H]1[C@H](N)CN=C=C[C@@H]1C  39.8

C#CN(O)C(=O)CBr  0.0
C#C/[N+]([O-])=C(/O)CBr  14.6
C=C=[N+](O)/C([O-])=C\Br  27.0

C[C@]1(N)CO[C@@H]2CSC[C@@H]21  0.0
C[C@]1(N)CO[C@@H]2CS[C@@]21C  9.8
C=C1[C@@H](CS)OC[C@]1(C)N  15.7
C/C(=C/CS)C(C)(N)C=O  18.7
C[C@]1(N)CO[C@]2(CS)C[C@@H]21  26.0
C=C(C(C)=N)C(CS)OC  27.4
C=CC(CS)OCC(C)=N  30.0